Reactions found by calculation (gas phase, electronic energies; products apart; machine-learned potential)

C[C@@H:1]1N=C(F)[C@:2]1(C)O>>C/[CH:1]=N/C(F)=[C:2](/C)O
broken C1–C2
barrier 173 ± 2 kJ/mol; reaction energy -33 ± 2 kJ/mol

* * *

CN[C:2](C(C)(OC)[SH:3])=[CH2:1]>>CN[C@@:2]1([CH3:1])[C@@](C)(OC)[S:3]1
broken S3–H4; formed C1–H4, C2–S3
barrier 120 ± 3 kJ/mol; reaction energy -22 ± 3 kJ/mol

C=C(NC)[C:1](C)([SH:2])[O:3]C>>C=C(NC)[C:1](C)=[S:2].C[OH:3]
broken C1–O3, S2–H4; formed O3–H4
barrier 158 ± 3 kJ/mol; reaction energy 63 ± 3 kJ/mol

C=C(NC)[C:1](S)([CH3:2])[O:3]C>>C=C(NC)[C:1](S)=[CH2:2].C[OH:3]
broken C1–O3, C2–H4; formed O3–H4
barrier 298 ± 3 kJ/mol; reaction energy 72 ± 3 kJ/mol

* * *

CC(=C(C)[CH3:1])C(O)=[O:2]>>CC(=C(O)[OH:2])C(C)=[CH2:1]
broken C1–H3; formed O2–H3
barrier 162 ± 1 kJ/mol; reaction energy 95 ± 1 kJ/mol

CC(C(O)=[O:2])=[C:1](C)C>>CC1=C(O)[O:2][C:1]1(C)C
formed C1–O2
barrier 234 ± 1 kJ/mol; reaction energy 143 ± 1 kJ/mol

CC(=C(C)[C:2](=O)[OH:3])[CH3:1]>>CC(C(C)=[C:2]=O)=[CH2:1].[OH2:3]
broken C1–H4, C2–O3; formed O3–H4
barrier 256 ± 1 kJ/mol; reaction energy 142 ± 1 kJ/mol

C[C:2]([CH3:1])=[C:3](C)C(=O)O>>C[C@@H:2]1[CH2:1][C@@:3]1(C)C(=O)O
broken C1–H4; formed C1–C3, C2–H4
barrier 287 ± 9 kJ/mol; reaction energy 21 ± 1 kJ/mol